Ring opening, calculated barrier and reaction energy (electronic energies, gas phase; closed-shell steps only)

barrier, reaction energy in kcal/mol
CCC1=CN(OC)C1C(=O)O | CCC(=C/C(=O)O)/C=N/OC | 14.8 ± 0.8 | -27.0 ± 0.8
O=C1NN=C1Cl | N=NC(Cl)=C=O | 22.8 ± 0.4 | +7.4 ± 0.4
CCC1OC=C1C(N)=C=O | CC/C=C(/C=O)C(N)=C=O | 25.1 ± 0.7 | -28.0 ± 0.7
CCC1OC=C1C(N)=C=O | CC/C=C(\C=O)C(N)=C=O | 29.9 ± 0.7 | -22.7 ± 0.8
CC(C)(C)N1C=CC=CC1 | C=C/C=C\C=N\C(C)(C)C | 31.0 ± 0.7 | +8.8 ± 0.7
C1=CCN(c2cccs2)C=C1 | C=C/C=C\C=N\c1cccs1 | 32.2 ± 0.8 | +10.4 ± 0.8
CCN1C=CC=CC1 | C=C/C=C\C=N\CC | 32.7 ± 0.6 | +11.6 ± 0.6
O=C(O)CN1C=CC=CC1 | C=C/C=C\C=N\CC(=O)O | 33.7 ± 0.7 | +11.5 ± 0.7
C1=CCN(C2CCC2)C=C1 | C=C/C=C\C=N\C1CCC1 | 33.8 ± 0.7 | +10.4 ± 0.7
N#CCN1C=CC=CC1 | C=C/C=C\C=N\CC#N | 34.0 ± 0.6 | +11.3 ± 0.6
FC(F)(F)c1ccc(N2C=CC=CC2)cc1 | C=C/C=C\C=N\c1ccc(C(F)(F)F)cc1 | 34.5 ± 1.1 | +12.6 ± 1.1
FC(F)(F)N1C=CC=CC1 | C=C/C=C\C=N\C(F)(F)F | 34.5 ± 0.7 | +12.0 ± 0.7
FC(F)N1C=CC=CC1 | C=C/C=C\C=N\C(F)F | 34.7 ± 0.6 | +12.0 ± 0.6
CSC1(Br)C=C(Cl)C1 | C=C(Cl)/C=C(/Br)SC | 34.9 ± 0.6 | -4.2 ± 0.6
NCN1C=CC=CC1 | C=C/C=C\C=N\CN | 35.2 ± 0.6 | +12.3 ± 0.6
C=C(C)N1C=CC=CC1 | C=C/C=C\C=N\C(=C)C | 35.5 ± 0.6 | +12.5 ± 0.6
OCC1=NOC1 | C=C(CO)N=O | 37.0 ± 0.4 | +0.1 ± 2.0
C1=CCNC=C1 | C=C/C=C\C=N | 49.0 ± 0.4 | +10.8 ± 0.4
C=C(C)C1(N)CN1 | C=[NH+][C-](N)C(=C)C | 50.9 ± 0.5 | +12.7 ± 0.5
NC1(C=O)CP1O | C=P(O)=C(N)C=O | 52.3 ± 2.1 | +34.9 ± 0.5
OC1COC1=C=C=S | C=[O+]/C(C#C[S-])=C\O | 52.6 ± 2.1 | +35.4 ± 2.1
F[C@H]1N[C@]1(F)CBr | F/C=[NH+]/[C-](F)CBr | 55.2 ± 2.1 | +28.0 ± 0.5
CN1C=CC=CC1 | C=C/C=C\C=N/C | 58.1 ± 0.5 | +14.2 ± 0.5
C1=CCN(C2CC2)C=C1 | C=C/C=C\C=N\C1CC1 | 65.5 ± 2.1 | +9.6 ± 0.6
COCN1C=CC=CC1 | C=C/C=C\C=N/COC | 71.8 ± 2.1 | +17.2 ± 0.6